Isomers, calculated energies in kJ/mol (electronic energies, gas phase; best shapes found; from a machine-learned potential)

CC1=NNCC1(C)Br < CC1=NNCC1CBr < C=C1NNCC1(C)Br < CC1=[NH+][N-]CC1(C)Br
0, 13 ± 2, 70 ± 2, 88 ± 3

C=C(C#CCN)SNC < CNSC(C)=C=C=CN < C=C(/C=C1\CN1)SNC
0, 2 ± 3, 25 ± 3

CC/C([SiH3])=C1/CSNN1 < CC/C([SiH3])=C(/C)NN=S < CC/C([SiH3])=C(C)\N=N\S
0, 16 ± 3, 23 ± 3

Cn1cncc1C(N)=S < CC1N=CN=C1C(N)=S < CC1=NC=NC1C(N)=S < CC1(C(N)=S)C=NC=N1 < CC1(C(=N)S)C=NC=N1 < CC1(C(=N)[S-])C=NC=[NH+]1
0, 34 ± 3, 35 ± 3, 49 ± 3, 104 ± 3, 173 ± 3

O/N=C(/N=S=S)SN=S < N1=C(N2SS2)SNSO1 < O/N=C(\SN=S)N1SS1 < N#SN(O)C(=S)N1SS1 < O=NC(SN[S-])=[N+]1SS1
0, 41 ± 9, 76 ± 9, 97 ± 9, 169 ± 9

NC(=S)CC(CO)/C(Cl)=C/O < N[C@@]1(S)C[C@@H](/C(Cl)=C/O)CO1 < N=C(S)CC(CO)/C(Cl)=C/O < [NH3+][C@@]1([S-])C[C@@H](/C(Cl)=C/O)CO1
0, 26 ± 3, 48 ± 3, 106 ± 3

Cc1cc(CS)co1 < CC(=O)/C=C1\CCS1 < CC1=C/C(=C\S)CO1 < CC1=CC2(CO1)CS2 < C=C1C=C(CS)CO1
0, 32 ± 2, 47 ± 2, 55 ± 2, 60 ± 2

[SiH3]C1=CC2(CC1)CC2 < C1C[C@]23CC[C@]12C[SiH2]3 < [SiH3][C@H]1[C@]23CC[C@]12CC3 < [SiH3][C@@]12CC[C@]3(C[C@H]13)C2 < [SiH3]C12C=C(CC1)CC2
0, 109 ± 9, 205 ± 9, 217 ± 9, 261 ± 9

CC[C@@](N)(CO)[Si@@H](S)[C@H](N)S < CC[C@@](N)(CO)S[C@@H](N)[SiH2]S < CC[C@]([S-])(CO)[NH2+][C@@H](N)[SiH2]S < CC[C@@](N)(CO)S[C@@H]([NH3+])[SiH-]S
0, 23 ± 3, 87 ± 3, 156 ± 3

CCC(C)(C)C1NSCCS1 < CCC(C)(C)/C=N/SCCS < CCC(C)(C)C1NSC[CH-][SH+]1
0, 34 ± 3, 231 ± 3